Calculated reactions, lowest barriers found (gas phase, no zero-point energy; relative to separate molecules; products apart, ions in contact)

reaction, barrier, reaction energy (kJ/mol)
BrCC1=CSC1.CC1CC12C=C2>>C=C1C[S+]2C3C=C3C(C)CC12.[Br-],213 ± 4,-106 ± 4
C=CC(=N)SF.N=C1CNSC1>>C=CC(N)(NC1=CNSC1)SF,125 ± 4,-38 ± 4
C=CC(=N)SF.N=C1CNSC1>>CC(NC1=CNSC1)C(=N)SF,148 ± 4,-101 ± 4
C=CC(=N)SF.N=C1CNSC1>>N=C(CCNC1=CNSC1)SF,160 ± 4,-71 ± 4
C=CC(=N)SF.N=C1CNSC1>>N=C1CNSC1C/C=C(\N)SF,166 ± 9,-89 ± 4
CON(OC)N(CS)SC>>CON(OC)[NH+](C[S-])SC,156 ± 3,+137 ± 3
CON(OC)N(CS)SC>>CON=O.CSN(C)CS,302 ± 3,-89 ± 3
CC1=NC1C=N.C[SiH2]/C=C/O>>C[SiH2][C@@H](C=O)[C@@]1(C)N[C@H]1C=N,91 ± 3,-126 ± 3
CC1=NC1C=N.C[SiH2]/C=C/O>>CC1=N[C@@H]1CN[Si@H](C)/C=C/O,184 ± 3,-158 ± 3
CC1=NC1C=N.C[SiH2]/C=C/O>>CC1=N[C@@H]1[C@H]1N[Si@@H](C)C[C@H]1O,208 ± 3,-217 ± 3
CC1=NC1C=N.C[SiH2]/C=C/O>>C[SiH2]/C=C/O/C(C)=N\CC=N,235 ± 3,-140 ± 3
CC1=NC1C=N.C[SiH2]/C=C/O>>C/C=N/C(C=N)O/C=C/[SiH2]C,277 ± 3,-116 ± 3
CC1=NC1C=N.C[SiH2]/C=C/O>>C.C[SiH2]/C=C/OC1=NC1C=N,391 ± 3,+32 ± 3